Easiest reactions found, calculated (gas phase, no zero-point energy; products apart; machine-learned potential)

reactant: C/C=C(/CF)CC=S
product: C=CC1(CF)CCS1
barrier: 47.6 ± 2.1 kcal/mol
reaction energy: 0.9 ± 0.6 kcal/mol

reactant: C/C=C(/CF)CC=S
product: C[C@H]1/C(=C\F)C[C@@H]1S
barrier: 49.9 ± 0.6 kcal/mol
reaction energy: 5.2 ± 0.6 kcal/mol

reactant: C/C=C(/CF)CC=S
product: C/C=C(/CF)C1CS1
barrier: 52.2 ± 0.6 kcal/mol
reaction energy: -2.6 ± 0.6 kcal/mol

reactant: C/C=C(/CF)CC=S
product: C=C/C(=C\CS)CF
barrier: 52.2 ± 0.6 kcal/mol
reaction energy: 1.0 ± 0.6 kcal/mol

reactant: C/C=C(/CF)CC=S
product: CC1SCC/C1=C/F
barrier: 53.5 ± 2.1 kcal/mol
reaction energy: -16.7 ± 0.6 kcal/mol

reactant: C/C=C(/CF)CC=S
product: C/C=C(\C=C\S)CF
barrier: 56.4 ± 0.6 kcal/mol
reaction energy: -2.3 ± 0.6 kcal/mol

reactant: C/C=C(/CF)CC=S
product: C[C@H]1SC=C[C@@H]1CF
barrier: 59.5 ± 0.6 kcal/mol
reaction energy: -20.0 ± 0.6 kcal/mol

reactant: C/C=C(/CF)CC=S
product: FCC1=CCC(S)C1
barrier: 60.9 ± 0.6 kcal/mol
reaction energy: -15.3 ± 0.6 kcal/mol

* * *

reactant: N=CC(NS)C(=O)O
product: N/C=C/NS.O=C=O
barrier: 15.9 ± 0.6 kcal/mol
reaction energy: -1.4 ± 0.6 kcal/mol

reactant: N=CC(NS)C(=O)O
product: C#N.OC(O)=CNS
barrier: 51.3 ± 0.6 kcal/mol
reaction energy: 32.6 ± 0.6 kcal/mol

reactant: N=CC(NS)C(=O)O
product: N=CC(=C=O)NS.O
barrier: 81.9 ± 0.6 kcal/mol
reaction energy: 37.8 ± 0.6 kcal/mol

reactant: N=CC(NS)C(=O)O
product: N=CCNS.O=C=O
barrier: 82.7 ± 0.6 kcal/mol
reaction energy: -5.0 ± 0.6 kcal/mol

* * *

reactant: C#CCC(C=C)OC(C)=N
product: C#C/C=C/C=C.CC(N)=O
barrier: 41.3 ± 0.7 kcal/mol
reaction energy: -2.4 ± 0.7 kcal/mol

reactant: C#CCC(C=C)OC(C)=N
product: C#CCC=C=C.CC(N)=O
barrier: 59.8 ± 0.7 kcal/mol
reaction energy: 16.0 ± 0.7 kcal/mol

reactant: C#CCC(C=C)OC(C)=N
product: C#CCC1=CCC(C)(N)O1
barrier: 59.8 ± 0.7 kcal/mol
reaction energy: -11.1 ± 0.7 kcal/mol

reactant: C#CCC(C=C)OC(C)=N
product: CC(=N)O[C@H]1C=C=C[C@H]1C
barrier: 75.7 ± 2.1 kcal/mol
reaction energy: 29.0 ± 0.7 kcal/mol